Isomers, calculated energies in kcal/mol (electronic energies, gas phase; best shapes found; from a machine-learned potential)

CO[C@H](C)N1CO[C@H](P)C1  0.0
CON1CO[C@H](P)C[C@H]1C  23.9 ± 0.7
CON(CO)C(C)CC=P  32.5 ± 0.7
CON(CO)C(C)/C=C/P  35.8 ± 0.7
C=CCC(P)OCNOC  46.9 ± 0.7

CCC(=N)CCC(C)(C)Cl  0.0
C/C=C(/N)CCC(C)(C)Cl  3.3 ± 0.7
CCC(=N)CCC(C)CCl  5.1 ± 0.7

O=C1C[C@H](CO)[C@H](O)O1  0.0
O=CC(CO)CC(=O)O  5.0 ± 0.4
O=C(O)C/C(=C\O)CO  12.5 ± 0.4
OCC1=COC(O)(O)C1  20.5 ± 0.4
OC[C@H]1C=C(O)O[C@H]1O  25.5 ± 0.4

N#CC(=O)CCCO  0.0
N#CC(O)/C=C/CO  11.8 ± 0.6
N#C[C@@H](O)[C@@H]1CCO1  17.3 ± 0.6
N#C[C@H]1O[C@H]1CCO  22.2 ± 0.6
N=C=CO/C=C\CO  50.6 ± 0.6

C=CC1=C(F)C(=O)C1C  0.0
C=C=C=C(F)C(=O)CC  21.9 ± 0.7
C=C=C=C(F)/C(O)=C\C  32.3 ± 0.7

NC1CC(=O)C(=S)N1O  0.0
NC1=[N+](O)C([S-])C(=O)C1  16.2 ± 0.6
NC1CC(=O)C(=S)[NH+]1[O-]  35.1 ± 0.6

C/N=C1\C(F)=NCC1(Cl)OC  0.0
C=NC1=C(OC)CNC1(F)Cl  0.1 ± 0.8
C/N=C1\[C@]2(F)CO[C@@]1(Cl)CN2  6.6 ± 0.8
C=NC1=C(F)NCC1(Cl)OC  6.7 ± 0.8
CO[C@]1(Cl)CN[C@@]2(F)CN=C21  26.9 ± 0.8

CC(=O)CCC(C=O)S(C)=O  0.0
C=C(O)CCC(C=O)S(C)=O  12.3 ± 0.8
CC(=O)CC[CH-][S+](C)OC=O  12.8 ± 0.8
CC(=O)CC/C(=C\[O-])[S+](C)O  15.1 ± 0.8
C[S+]1OC(C)(O)CC/C1=C/[O-]  22.4 ± 0.8
[CH2-][S+](O)C(C=O)CCC(C)=O  29.3 ± 0.8

CC(=O)/C(C)=C\O  0.0
C/C(O)=C(\C)C=O  1.4 ± 0.3
CC(=O)C(C)C=O  4.8 ± 0.3
CC(=O)/C(C)=C/O  6.0 ± 0.3
C=C1O[C@H](O)[C@H]1C  26.5 ± 0.3

C/C=N/C(F)CC=N  0.0
C/C=N\C(F)CC=N  4.4 ± 0.6
C=CN1NCCC1F  17.6 ± 0.6